Computed reactions, easiest found (gas phase, no zero-point energy; products apart; closed-shell steps only)

reaction, barrier, reaction energy (kJ/mol)
C#C[C@@H]1[C@H]2[C@H](c3cccs3)[C@@H]12>>C=C=CC1=CC1c1cccs1,347 ± 3,1 ± 3
C#C[C@@H]1[C@H]2[C@H](c3cccs3)[C@@H]12>>C#C[C@H]1[C@@H]2C=C3C=C[C@H](S3)[C@H]12,369 ± 3,143 ± 3
c1ccc([C@@H]2[C@H]3C[C@H]32)cc1>>C=C/C=C/c1ccccc1,150 ± 2,-122 ± 2
c1ccc([C@@H]2[C@H]3C[C@H]32)cc1>>C1=C(c2ccccc2)CC1,263 ± 2,-83 ± 2
c1ccc([C@@H]2[C@H]3C[C@H]32)cc1>>CC1=CC1c1ccccc1,548 ± 2,11 ± 2
FC(F)[C@@H]1[C@H]2[C@@H](F)[C@H]12>>F/C=C/C=C/C(F)F,190 ± 2,-102 ± 2
FC(F)[C@@H]1[C@H]2[C@@H](F)[C@H]12>>FC(F)[C@@H]1C=C[C@H]1F,245 ± 2,-65 ± 2
FC(F)[C@@H]1[C@H]2[C@@H](F)[C@H]12>>FC1C=C(C(F)F)C1,286 ± 2,-62 ± 2
CO[C@@H]1[C@H]2[C@H](c3ccc(Cl)cc3)[C@@H]12>>COC1=CC(c2ccc(Cl)cc2)C1,261 ± 4,-108 ± 4
CC(=O)[C@H]1[C@H]2[C@H](C3CC3)[C@@H]12>>C/C(O)=C/C1C=C1C1CC1,234 ± 2,44 ± 2
FCC1[C@H]2C[C@H]12>>C=C1[C@H]2C[C@H]12.F,305 ± 2,74 ± 2
FCC1[C@H]2C[C@H]12>>C=C/C=C\CF,313 ± 9,-106 ± 2
FCC1[C@H]2C[C@H]12>>C=C[C@@H]1C[C@@H]1F,322 ± 2,-66 ± 2
FCC1[C@H]2C[C@H]12>>F/C=C/C1CC1,373 ± 2,-75 ± 2